Calculated reactions, lowest barriers found (gas phase, no zero-point energy; relative to separate molecules; products apart, ions in contact; from a machine-learned potential)

CC(C)C=O.[SiH4]
  CC(C)CO[SiH3]   ΔE -41.2 ± 0.4 kcal/mol, barrier 33.5 ± 0.4 kcal/mol  (addition)
  CC(C)([SiH3])C=O.[H][H]   ΔE 6.4 ± 0.4 kcal/mol, barrier 75.3 ± 0.5 kcal/mol

* * *

N/C=C1\CSC1S
  N=C/C(=C\S)CS   ΔE -2.9 ± 0.5 kcal/mol, barrier 33.6 ± 2.1 kcal/mol
  N/C=C(/C=S)CS   ΔE -11.6 ± 0.5 kcal/mol, barrier 35.3 ± 2.1 kcal/mol
  C=C1[C@@H](N)S[C@@H]1S   ΔE 1.4 ± 0.5 kcal/mol, barrier 39.3 ± 2.1 kcal/mol  ([1,3] shift of a group)
  NC[C@@]12CS[C@@H]1S2   ΔE 3.7 ± 0.5 kcal/mol, barrier 62.7 ± 0.5 kcal/mol

* * *

C=CCC=O.C=[N+](C)[O-]
  C=CCC1OCN(C)O1   ΔE -20.6 ± 0.7 kcal/mol, barrier 6.2 ± 0.6 kcal/mol  ([3+2] cycloaddition)
  C=CCC(=O)CN(C)O   ΔE -26.4 ± 0.6 kcal/mol, barrier 33.9 ± 0.7 kcal/mol  (addition)
  C=CCC(OC)ON=C   ΔE -14.9 ± 0.6 kcal/mol, barrier 58.8 ± 0.6 kcal/mol

* * *

CCO.O=Cc1ccco1
  CCOC(O)c1ccco1   ΔE -10.4 ± 0.4 kcal/mol, barrier 33.2 ± 0.4 kcal/mol  (addition)
  CCO[C@@H]1C=CO[C@H]1C=O   ΔE 6.4 ± 0.4 kcal/mol, barrier 61.3 ± 0.4 kcal/mol  (addition)
  O=CC1(CCO)C=CCO1   ΔE -0.2 ± 0.4 kcal/mol, barrier 66.2 ± 2.0 kcal/mol  (addition)
  C[C@@H](O)[C@@H]1C=C[C@@H](C=O)O1   ΔE -4.8 ± 0.4 kcal/mol, barrier 72.7 ± 0.4 kcal/mol  (addition)

* * *

C[Si](C)(C)c1ccco1.Cl
  C[Si](C)(C)C1(Cl)C=CCO1   ΔE 2.5 ± 0.7 kcal/mol, barrier 25.6 ± 0.7 kcal/mol  (addition)
  C[Si](C)(C)[C@@H]1OC=C[C@H]1Cl   ΔE 4.1 ± 0.7 kcal/mol, barrier 29.2 ± 0.7 kcal/mol  (addition)
  C[Si](C)(C)[C@@H]1C=C[C@@H](Cl)O1   ΔE 3.5 ± 0.7 kcal/mol, barrier 29.8 ± 0.7 kcal/mol  (addition)
  C[Si](C)(C)C1=CCC(Cl)O1   ΔE -2.0 ± 0.7 kcal/mol, barrier 34.6 ± 0.7 kcal/mol  (addition)

* * *

C[C@@]1(O)CC[C@]1(C)N=S
  CC(=O)CC/C(C)=N\S   ΔE -33.4 ± 2.1 kcal/mol, barrier 9.8 ± 2.1 kcal/mol
  CC(=O)CC/C(C)=[NH+]/[S-]   ΔE -31.4 ± 2.1 kcal/mol, barrier 21.4 ± 2.1 kcal/mol
  CC(=[OH+])CC/C(C)=N\[S-]   ΔE 17.9 ± 2.1 kcal/mol, barrier 25.9 ± 2.1 kcal/mol  (ring opening)

* * *

C=CC(=C)C.NC=O
  CC1=CCOC(N)C1   ΔE -11.3 ± 0.6 kcal/mol, barrier 41.0 ± 0.6 kcal/mol  ([4+2] cycloaddition)
  C=CC(=C)CC(N)O   ΔE 2.0 ± 0.6 kcal/mol, barrier 42.9 ± 0.6 kcal/mol  (addition)
  C=C(C)C(C)OC=N   ΔE -2.3 ± 0.6 kcal/mol, barrier 43.7 ± 0.6 kcal/mol  (addition)
  C=C(C)CCOC=N   ΔE -0.2 ± 0.6 kcal/mol, barrier 46.8 ± 0.6 kcal/mol  (addition)
  C=CC(C)(C)OC=N   ΔE 1.1 ± 0.6 kcal/mol, barrier 48.8 ± 0.6 kcal/mol  (addition)
  C/C(=C/CN)CC=O   ΔE -0.3 ± 0.6 kcal/mol, barrier 50.3 ± 0.6 kcal/mol

* * *

FC1CN=NC1.N=NC1OCO1
  FC1C[N-]NC1.N#[N+]C1OCO1   ΔE 18.0 ± 2.2 kcal/mol, barrier 29.4 ± 2.2 kcal/mol  (hydrogen transfer between molecules)

* * *

CBC1=C(O)S1.CP(C)C=C=O
  CBC1(/C(O)=C/P(C)C)SC1=O   ΔE -35.4 ± 0.8 kcal/mol, barrier 6.4 ± 0.8 kcal/mol  (addition)
  CBC1=C(OC(=O)CP(C)C)S1   ΔE -27.4 ± 0.8 kcal/mol, barrier 15.2 ± 0.9 kcal/mol  (addition)

* * *

O=Cc1ccco1.S
  OC(S)c1ccco1   ΔE -8.0 ± 0.6 kcal/mol, barrier 32.8 ± 0.6 kcal/mol  (addition)
  O=CC1(S)C=CCO1   ΔE 3.6 ± 0.6 kcal/mol, barrier 42.9 ± 0.6 kcal/mol  (addition)
  O=C[C@@H]1C=C[C@@H](S)O1   ΔE 2.8 ± 0.6 kcal/mol, barrier 43.1 ± 0.6 kcal/mol  (addition)
  O=CC1(S)CC=CO1   ΔE 1.5 ± 0.6 kcal/mol, barrier 53.8 ± 0.6 kcal/mol  (addition)
  O=C[C@@H]1OC=C[C@H]1S   ΔE 1.5 ± 0.6 kcal/mol, barrier 54.2 ± 0.6 kcal/mol  (addition)
  O=CC1=CCC(S)O1   ΔE -0.9 ± 0.6 kcal/mol, barrier 54.7 ± 0.6 kcal/mol  (addition)

* * *

C=CC(=C)OC.FC(F)c1ccco1
  C=C[C@@]1(OC)C[C@@H]2C=C[C@@]1(C(F)F)O2   ΔE -5.0 ± 1.0 kcal/mol, barrier 28.9 ± 1.0 kcal/mol  ([4+2] cycloaddition)

* * *

C=[N+]=[N-].Fc1ccco1
  F[C@@]12CN=N[C@@H]1C=CO2   ΔE -28.2 ± 0.6 kcal/mol, barrier 19.5 ± 0.7 kcal/mol  ([3+2] cycloaddition)
  FC1=C[C@@H]2N=NC[C@@H]2O1   ΔE -25.6 ± 0.6 kcal/mol, barrier 20.3 ± 0.6 kcal/mol  ([3+2] cycloaddition)
  FC1=C[C@@H]2CN=N[C@@H]2O1   ΔE -24.7 ± 0.6 kcal/mol, barrier 22.7 ± 0.6 kcal/mol  ([3+2] cycloaddition)
  C=[N+]1[N-][C@@H]2C=C[C@@]1(F)O2   ΔE 10.6 ± 0.7 kcal/mol, barrier 29.5 ± 0.6 kcal/mol  ([4+2] cycloaddition)
  C=NN1[C@@H]2C=C(F)O[C@@H]21   ΔE 9.2 ± 0.6 kcal/mol, barrier 37.2 ± 0.6 kcal/mol  ([2+1] cycloaddition)
  C#[N+][N-]C1C=C(F)OC1   ΔE 16.9 ± 0.6 kcal/mol, barrier 44.9 ± 0.6 kcal/mol  (addition)